Loss of acetone, calculated barrier and reaction energy (gas phase, electronic energies; products apart; closed-shell steps only; machine-learned potential, ±3 kJ/mol)

(barrier, reaction energy; kJ/mol)
- CCC(N=N)C(C)(C)O → CC(C)=O.CC/C=N/N: 179, 25
- CCC(N=N)C(C)(C)O → CC(C)=O.CC/C=[NH+]\[NH-]: 192, 113
- C=C(C)OC(C)CNO → C=CCNO.CC(C)=O: 194, 31
- C=C(C#CC)C(C)(C)O → C=C=C=CC.CC(C)=O: 223, 96
- CCC(N=N)C(C)(C)O → CC(C)=O.CCCN=N: 380, 45